Reactions found by calculation (gas phase, no zero-point energy; reactants and products apart; closed-shell steps only)

O=[C:2]1CN[O:3]1.OOCCC[OH:1]>>O=[C:2](CN[OH:3])[O:1]CCCOO
broken O1-H4, C2-O3; formed O1-C2, H4-O3
energy change -123 ± 3 kJ/mol, Ea = 167 ± 3 kJ/mol

O=[C:2]1ON[CH2:3]1.OCCCO[OH:1]>>O=[C:2](ON[CH3:3])[O:1]OCCCO
broken O1-H4, C2-C3; formed O1-C2, H4-C3
energy change -102 ± 3 kJ/mol, Ea = 291 ± 3 kJ/mol

C1NC1O[C:2]#[N:1].CCCC=[NH:3]>>CCC/C=[N:3]/[C:2](OC1CN1)=[NH:1]
broken N3-H4; formed N1-H4, C2-N3
energy change -115 ± 3 kJ/mol, Ea = 150 ± 3 kJ/mol

C=[C:1]=C(C)[N:2]1C(F)C[CH2:3]1>>C=[C:1]1C(C)=[N:2]C(F)C[CH2:3]1
broken N2-C3; formed C1-C3
energy change -195 ± 3 kJ/mol, Ea = 222 ± 9 kJ/mol

C=[C:1]=[C:2](C)[N:3]1C(F)C[CH2:4]1>>C=[C:1]1[C@@:2]2(C)[N:3]1[C@H](F)C[CH2:4]2
broken N3-C4; formed C1-N3, C2-C4
energy change -80 ± 3 kJ/mol, Ea = 315 ± 3 kJ/mol

CC1=C[C:4]1(/[N:3]=[N:2]\[S:1]C)[OH:5]>>CC1=C[C:4]1=[O:5].C[SH:1].[N:2]#[N:3]
broken S1-N2, N3-C4, O5-H6; formed S1-H6
energy change -176 ± 3 kJ/mol, Ea = 67 ± 3 kJ/mol

CS/N=N\[C:1]1([OH:2])C=[C:3]1C>>CS/N=N\[C:1](/C=[CH:3]/C)=[O:2]
broken C1-C3, O2-H4; formed C3-H4
energy change -156 ± 3 kJ/mol, Ea = 199 ± 3 kJ/mol